Calculated reaction energies (gas phase, no zero-point energy; products apart; ±0.6 kcal/mol)

reaction, reaction energy (kcal/mol)
C/C=C(/C)OC(C)(C)Cl >> C=C(C)O/C(C)=C\C.Cl  +18
C/C=C(/C)OC(C)(C)Cl >> C=C(C)Cl.CCC(C)=O  +7
C/C=C(/C)OC(C)(C)Cl >> C/C(=[O+]\[C-](C)C)C(C)Cl  +48
C/C=C(/C)OC(C)(C)Cl >> C/C=C(/C)O.C=C(C)Cl  +18
C/C=C(/C)OC(C)(C)Cl >> C/C=C(/C)OC(C)CCl  +5
C/C=C(/C)OC(C)(C)Cl >> C=C=CC.CC(C)(O)Cl  +29